Computed barriers and reaction energies (electronic energies, gas phase; products apart; closed-shell steps only)

reactant: C[CH:1]1C=C(O)C[BH:2]1
product: C[C:1]1=CC(=[OH+])C[BH2-:2]1
bonds: broken C1–H3; formed B2–H3
barrier: 17.6 ± 0.5 kcal/mol
reaction energy: +13.1 ± 0.5 kcal/mol

reactant: C[CH:1]1C=C(O)[CH2:3][BH:2]1
product: C/[CH:1]=C/C(O)=[CH:3]\[BH2:2]
bonds: broken C1–B2, C3–H4; formed B2–H4
barrier: 35.4 ± 0.5 kcal/mol
reaction energy: +12.4 ± 0.5 kcal/mol

reactant: CC1BCC([OH:1])=[CH:2]1
product: CC1BCC(=[O:1])[CH2:2]1
bonds: broken O1–H3; formed C2–H3
barrier: 62.4 ± 0.5 kcal/mol
reaction energy: -10.1 ± 0.5 kcal/mol

reactant: CC1B[CH2:1][C:2]([OH:3])=C1
product: CC(B[CH3:1])C=[C:2]=[O:3]
bonds: broken C1–C2, O3–H4; formed C1–H4
barrier: 82.6 ± 0.6 kcal/mol
reaction energy: +6.9 ± 0.5 kcal/mol

reactant: CC(C(CF)=[CH2:1])=[O:2]
product: CC1=C(CF)[CH2:1][O:2]1
bonds: formed C1–O2
barrier: 52.2 ± 0.5 kcal/mol
reaction energy: +24.5 ± 0.5 kcal/mol

reactant: C=C(CF)C([CH3:1])=[O:2]
product: C=C(CF)C(=[CH2:1])[OH:2]
bonds: broken C1–H3; formed O2–H3
barrier: 68.0 ± 0.5 kcal/mol
reaction energy: +9.9 ± 0.5 kcal/mol

reactant: CC(=O)[C:2](=[CH2:1])[CH2:3][F:4]
product: CC(=O)[C:2]1([F:4])[CH2:1][CH2:3]1
bonds: broken C3–F4; formed C1–C3, C2–F4
barrier: 73.9 ± 2.1 kcal/mol
reaction energy: +4.2 ± 0.5 kcal/mol

reactant: CC(=O)C(=[CH2:1])[CH2:2]F
product: CC(=O)/C([CH3:1])=[CH:2]\F
bonds: broken C2–H3; formed C1–H3
barrier: 74.2 ± 0.5 kcal/mol
reaction energy: -3.1 ± 0.5 kcal/mol

reactant: O=C([C:2](CF)=[CH2:1])[CH3:3]
product: O=C1[C:2](CF)([CH3:1])[CH2:3]1
bonds: broken C3–H4; formed C1–H4, C2–C3
barrier: 74.8 ± 0.5 kcal/mol
reaction energy: +23.2 ± 0.5 kcal/mol

reactant: FC1[SiH2]CC(C=[CH2:1])=C1[NH2:2]
product: FC1[SiH2]C/C(=C/[CH3:1])C1=[NH:2]
bonds: broken N2–H3; formed C1–H3
barrier: 33.0 ± 0.6 kcal/mol
reaction energy: +4.5 ± 0.6 kcal/mol

reactant: C=C[C:1]1=[C:2](N)C(F)[SiH2:3]C1
product: C=C[C@@:1]12C[Si@@H:3]1[C@H](F)[C@H:2]2N
bonds: broken Si3–H4; formed C1–Si3, C2–H4
barrier: 68.1 ± 0.7 kcal/mol
reaction energy: +42.4 ± 0.7 kcal/mol

reactant: N[C:2]1=C(C=[CH2:1])C[SiH2:3]C1F
product: N[C@:2]12/C(=C/[CH3:1])C[Si@H:3]1[C@@H]2F
bonds: broken Si3–H4; formed C1–H4, C2–Si3
barrier: 73.0 ± 0.6 kcal/mol
reaction energy: +38.4 ± 0.6 kcal/mol

reactant: CC/C(C#[CH:1])=C/N=[CH:2]/C
product: CCC1=C=[CH:1][CH:2](C)N=C1
bonds: formed C1–C2
barrier: 32.4 ± 0.6 kcal/mol
reaction energy: +9.0 ± 0.6 kcal/mol

reactant: C=COC1=C[S:1][CH2:2]1
product: C=COC(C=[S:1])=[CH2:2]
bonds: broken S1–C2
barrier: 29.3 ± 0.5 kcal/mol
reaction energy: -4.0 ± 0.5 kcal/mol

reactant: C1S[CH:4]=C1[O:3][CH:2]=[CH2:1]
product: C1S[CH2:4]C1=[O:3].[CH:1]#[CH:2]
bonds: broken C1–H5, C2–O3; formed C4–H5
barrier: 57.7 ± 0.6 kcal/mol
reaction energy: +15.8 ± 0.5 kcal/mol

reactant: O(C1=[CH:3]S[CH2:4]1)[CH:2]=[CH2:1]
product: O1C2=[CH:4]S[C@H:3]2[C@H:2]1[CH3:1]
bonds: broken C4–H5; formed C1–H5, C2–C3
barrier: 71.5 ± 0.8 kcal/mol
reaction energy: +25.2 ± 0.5 kcal/mol

reactant: C1=C(O[CH:2]=[CH2:1])[CH2:3]S1
product: C1=C2O[CH2:2][CH2:1][CH:3]2S1
bonds: broken C3–H4; formed C1–C3, C2–H4
barrier: 75.7 ± 2.1 kcal/mol
reaction energy: -5.7 ± 0.5 kcal/mol

reactant: C[C@]1(O)CC([SH:1])=[CH:2][C@@]1(C)CO
product: C[C@]1(O)CC(=[S:1])[CH2:2][C@@]1(C)CO
bonds: broken S1–H3; formed C2–H3
barrier: 58.8 ± 0.8 kcal/mol
reaction energy: -3.2 ± 0.8 kcal/mol

reactant: C[C@:1]1([OH:2])CC(S)=C[C@@:3]1(C)[CH2:4][OH:5]
product: C[C:1]1=[C:3](C)C=C(S)C1.[CH2:4]=[O:5].[OH2:2]
bonds: broken C1–O2, C3–C4, O5–H6; formed O2–H6
barrier: 62.8 ± 0.8 kcal/mol
reaction energy: +29.8 ± 0.8 kcal/mol

reactant: C[C@@]1(CO)C=C(S)[CH2:3][C@:1]1(C)[OH:2]
product: CC(/C=C(/S)[CH3:3])(CO)[C:1](C)=[O:2]
bonds: broken C1–C3, O2–H4; formed C3–H4
barrier: 81.8 ± 0.8 kcal/mol
reaction energy: +8.2 ± 0.8 kcal/mol

reactant: C[C@]1(O)[CH2:1]C(S)=C[C@:2]1(CO)[CH3:3]
product: CC1(O)[CH:1]=C(S)C=[C:2]1CO.[CH4:3]
bonds: broken C1–H4, C2–C3; formed C3–H4
barrier: 82.2 ± 0.8 kcal/mol
reaction energy: +22.2 ± 0.8 kcal/mol